Lowest calculated barriers found (electronic energies, gas phase; products apart; closed-shell steps only)

From CC1=NOCC(N)(S)O1
1. C/C(O)=N/OCC(N)=S; barrier 133 ± 3 kJ/mol, reaction energy -44 ± 3 kJ/mol
2. CC1=NOCC([NH3+])([S-])O1; barrier 135 ± 3 kJ/mol, reaction energy 80 ± 3 kJ/mol  ([1,3] hydrogen shift)
3. CC(=O)NOCC(N)=S; barrier 135 ± 3 kJ/mol, reaction energy -53 ± 3 kJ/mol
4. C/C(O)=N/OCC(=N)S; barrier 152 ± 3 kJ/mol, reaction energy 9 ± 3 kJ/mol
5. CC1=NOCC(=N)O1.S; barrier 208 ± 3 kJ/mol, reaction energy 60 ± 3 kJ/mol  (loss of hydrogen sulfide)
6. C=C(N)S.CC(=O)N=O; barrier 224 ± 3 kJ/mol, reaction energy 169 ± 9 kJ/mol  (retro-[4+2] cycloaddition)
7. CC(=N)OC(N)(S)C=O; barrier 257 ± 9 kJ/mol, reaction energy -115 ± 3 kJ/mol

From CN(C=O)Cc1cccs1
1. C=C1SC=CC1O/C=N/C; barrier 268 ± 3 kJ/mol, reaction energy 155 ± 3 kJ/mol  ([3,3] sigmatropic shift)
2. C=C1SC=CC1O/C=N\C; barrier 271 ± 3 kJ/mol, reaction energy 172 ± 3 kJ/mol  ([3,3] sigmatropic shift)
3. C=C1CC=CS1.C=NC=O; barrier 300 ± 3 kJ/mol, reaction energy 208 ± 3 kJ/mol
4. CN1CC2(C=CCS2)C1=O; barrier 324 ± 3 kJ/mol, reaction energy 71 ± 3 kJ/mol
5. C=C1CC=CS1.CN=C=O; barrier 330 ± 3 kJ/mol, reaction energy 124 ± 3 kJ/mol
6. CN=C=O.Cc1cccs1; barrier 339 ± 3 kJ/mol, reaction energy 38 ± 3 kJ/mol
7. O=CN1CC2(C=CCS2)C1; barrier 349 ± 3 kJ/mol, reaction energy 105 ± 3 kJ/mol
8. C/N=C\c1cccs1.C=O; barrier 387 ± 3 kJ/mol, reaction energy 167 ± 3 kJ/mol  (loss of formaldehyde)
9. CN(C=O)C=C=C/C=C\S; barrier 397 ± 3 kJ/mol, reaction energy 194 ± 3 kJ/mol
10. CN(C=O)/C=C1/C=CCS1; barrier 407 ± 3 kJ/mol, reaction energy 56 ± 3 kJ/mol  ([1,5] hydrogen shift)

From CC(O)(Br)SC(=O)F
1. CC(=O)Br.OC(F)=S; barrier 83 ± 2 kJ/mol, reaction energy 59 ± 2 kJ/mol
2. Br.CC(=O)SC(=O)F; barrier 153 ± 2 kJ/mol, reaction energy 31 ± 3 kJ/mol  (loss of hydrogen bromide)
3. CC(O)=S.O=C(F)Br; barrier 170 ± 2 kJ/mol, reaction energy 58 ± 2 kJ/mol
4. Br.C=C(O)SC(=O)F; barrier 199 ± 2 kJ/mol, reaction energy 90 ± 2 kJ/mol  (loss of hydrogen bromide)
5. C=C(O)Br.OC(F)=S; barrier 212 ± 2 kJ/mol, reaction energy 148 ± 2 kJ/mol
6. CC(=O)Br.O=C(F)S; barrier 217 ± 2 kJ/mol, reaction energy 24 ± 2 kJ/mol

From CNC(=S)C1(N)CC1
1. CCC(=[NH2+])/C([S-])=N/C; barrier 199 ± 2 kJ/mol, reaction energy 20 ± 2 kJ/mol
2. CNC(=S)C1([NH3+])[CH-]C1; barrier 291 ± 2 kJ/mol, reaction energy 266 ± 2 kJ/mol  ([1,3] hydrogen shift)
3. C/N=C(\S)C1(N)CC1; barrier 329 ± 2 kJ/mol, reaction energy 69 ± 2 kJ/mol
4. CN=C=S.NC1CC1; barrier 375 ± 9 kJ/mol, reaction energy 99 ± 2 kJ/mol
5. C=N.NC1(C=S)CC1; barrier 381 ± 2 kJ/mol, reaction energy 166 ± 2 kJ/mol

From C[C@H]1[C@H]2OCN1O2
1. C/C=N\COC=O; barrier 110 ± 9 kJ/mol, reaction energy -239 ± 2 kJ/mol

From C=C(C)C(C)(C(=C)O)C(C)=S
1. C=C=O.CC(=S)C(C)=C(C)C; barrier 164 ± 3 kJ/mol, reaction energy 47 ± 3 kJ/mol  (loss of ketene)
2. C=C(C)C(C)(C(C)=O)C(C)=S; barrier 240 ± 3 kJ/mol, reaction energy -54 ± 3 kJ/mol  ([1,3] hydrogen shift)
3. C=C1CC[C@H](O)[C@]1(C)C(C)=S; barrier 307 ± 9 kJ/mol, reaction energy -65 ± 3 kJ/mol
4. C.C=C(C)C(C)=C=S.C=C=O; barrier 353 ± 3 kJ/mol, reaction energy 131 ± 3 kJ/mol
5. C=C(C)C(C)C(C)=S.C=C=O; barrier 382 ± 3 kJ/mol, reaction energy 55 ± 3 kJ/mol  (loss of ketene)

From N=C1C[C@H](Cl)[C@H]1N
1. N#CCC(Cl)[CH-][NH3+]; barrier 231 ± 2 kJ/mol, reaction energy 159 ± 2 kJ/mol
2. Cl.N=C1CC=C1N; barrier 254 ± 2 kJ/mol, reaction energy 60 ± 2 kJ/mol  (loss of hydrogen chloride)
3. Cl.N=C1C=CC1N; barrier 274 ± 2 kJ/mol, reaction energy 94 ± 2 kJ/mol  (loss of hydrogen chloride)
4. NC1=C[C@H](Cl)[C@H]1N; barrier 337 ± 2 kJ/mol, reaction energy 9 ± 2 kJ/mol  ([1,3] hydrogen shift)
5. N=CC(=N)CCCl; barrier 378 ± 2 kJ/mol, reaction energy -29 ± 2 kJ/mol

From CN(C=O)CCl
1. C=[N+](C)C([O-])Cl; barrier 162 ± 2 kJ/mol, reaction energy 153 ± 2 kJ/mol  ([1,3] shift of a group)
2. CO/C=N/CCl; barrier 308 ± 2 kJ/mol, reaction energy 78 ± 2 kJ/mol  ([1,3] shift of a group)
3. C/N=C/OCCl; barrier 323 ± 2 kJ/mol, reaction energy 79 ± 2 kJ/mol  ([1,3] shift of a group)
4. CNCCl.[C-]#[O+]; barrier 349 ± 2 kJ/mol, reaction energy 53 ± 2 kJ/mol  (loss of carbon monoxide)
5. CN1[C@H](O)[C@H]1Cl; barrier 350 ± 2 kJ/mol, reaction energy 146 ± 2 kJ/mol
6. C=NCCl.[C-]#[O+].[H][H]; barrier 369 ± 2 kJ/mol, reaction energy 196 ± 2 kJ/mol
7. C/N=C\Cl.C=O; barrier 379 ± 2 kJ/mol, reaction energy 158 ± 2 kJ/mol  (loss of formaldehyde)
8. C=NC=O.CCl; barrier 407 ± 2 kJ/mol, reaction energy 130 ± 2 kJ/mol  (loss of chloromethane)